Computed reactions, easiest found (gas phase, electronic energies; reactants and products apart; closed-shell steps only; ±0.8 kcal/mol)

# C=C(C)OC(C)F
1. C=CF.CC(C)=O; reaction energy 14.6 kcal/mol   activation energy 55.7 kcal/mol
2. C=COC(=C)C.F; reaction energy 22.0 kcal/mol   activation energy 56.1 kcal/mol
3. C=C(C)O.C=CF; reaction energy 25.6 kcal/mol   activation energy 76.3 kcal/mol
4. C=C(C)F.CC=O; reaction energy 15.7 kcal/mol   activation energy 76.9 kcal/mol
5. CC(=O)CC(C)F; reaction energy -13.0 kcal/mol   activation energy 79.5 kcal/mol
6. C#CC.CC(O)F; reaction energy 31.2 kcal/mol   activation energy 82.7 kcal/mol
7. C=C=C.CC(O)F; reaction energy 32.6 kcal/mol   activation energy 83.5 kcal/mol
8. C=CC.CC(=O)F; reaction energy -0.3 kcal/mol   activation energy 94.5 kcal/mol
# CC1(F)NCN1.O=C=C1SCS1
1. CC1(F)NC[NH+]1C([O-])=C1SCS1; reaction energy -7.2 kcal/mol   activation energy -4.9 kcal/mol
# CC(C)/C(=C/N)NC#CN=O
1. CC(C)C1=C[NH2+]C(N=O)=[C-]N1; reaction energy 4.3 kcal/mol   activation energy 14.8 kcal/mol
2. CC(C)/C(C=N)=[NH+]/C=C=N[O-]; reaction energy -12.5 kcal/mol   activation energy 40.0 kcal/mol
3. CC(C)/C(=C/N)N=C=C=NO; reaction energy -13.2 kcal/mol   activation energy 44.2 kcal/mol
4. CC(C)C(=C/N)/N=C\C#[N+][O-]; reaction energy -28.8 kcal/mol   activation energy 51.2 kcal/mol
# CC[C@](Cl)(C(=O)Cl)[C@](C)(O)Cl
1. CCC(Cl)(C(C)=O)C(=O)Cl.Cl; reaction energy 6.0 kcal/mol   activation energy 36.0 kcal/mol
2. CC(=O)Cl.CC/C(Cl)=C(\O)Cl; reaction energy 20.8 kcal/mol   activation energy 41.0 kcal/mol
3. CC(=O)Cl.CC/C(Cl)=C(/O)Cl; reaction energy 20.7 kcal/mol   activation energy 43.0 kcal/mol
4. CC[C@]1(Cl)[C@](O)(Cl)O[C@]1(C)Cl; reaction energy 13.4 kcal/mol   activation energy 57.1 kcal/mol
5. C=C(Cl)C(Cl)(CC)C(=O)Cl.O; reaction energy 18.1 kcal/mol   activation energy 81.2 kcal/mol